Isomers by computed energy, kJ/mol (electronic energies, gas phase; best shapes found; ±2 kJ/mol)

isomer,energy
CC(=O)OCC(=O)Cl,0
CC1(Cl)OCC(=O)O1,14
CC(=O)O/C=C(/O)Cl,91
C=C1OCC(O)(Cl)O1,120
CC(=O)OC1(Cl)CO1,134